Isomers, calculated energies in kJ/mol (electronic energies, gas phase; best shapes found; from a machine-learned potential)

N#C[C@]12CC[C@H](C1)P2 < CCC1CC(C#N)=P1 < C=CCCC(=P)C#N < C1=NPC2CCC=1C2
0, 29 ± 2, 65 ± 2, 144 ± 2

C=C(F)C(C)BO < CC1=C(F)C[BH2-][OH+]1 < C=C(F)C1(C)[BH2-][OH+]1
0, 180 ± 2, 221 ± 2

N#[N+]c1cccc(O)c1 < N#[N+]C1=CC=CC(=O)C1 < N#[N+]C1=CC(=O)CC=C1
0, 110 ± 3, 133 ± 3

C/C=C/[SiH2]CC < C[C@H]1C[C@H](C)[SiH2]1 < C/C=C/C(C)[SiH3]
0, 24 ± 2, 34 ± 2

C=C(C)C(CC)NC=O < C1C[C@H]2COCN[C@@H]2C1 < C=C1COCNC1CC < CC[C@H]1N2COC[C@@]12C < C=NC(CC)C(=C)CO < C=C(/C=C/C)COCN
0, 28 ± 3, 73 ± 3, 109 ± 3, 115 ± 3, 116 ± 3

CCc1ncn[c-]1[NH2+]C1CCCP1 < CCC1=N[C@H]([C@@]2(N)CCCP2)N[C]1 < CCc1n[c-][nH]c1[NH2+]C1CCCP1
0, 53 ± 5, 228 ± 4

O=CCCC1=NCCC1 < O=C1CCC12CCCN2 < C=NC1(CC)CCC1=O < OC1=CCC12CCCN2 < N=CCCC1=C(O)CC1
0, 43 ± 3, 95 ± 3, 104 ± 3, 127 ± 3

C=CC(=C)C(=O)C(=O)CO < O=C(CO)C(=O)C1=CCC1 < O=C(CO)/C(O)=C1/C=CC1
0, 22 ± 2, 50 ± 2

N[C@H]1CC[C@@]2(Cl)O[C@H](O)NN12 < N[C@H]1CC[C@@](Cl)(OC=O)N1N < CCC(Cl)(OC=O)N(N)C=N < N=CCCC(Cl)(NN)OC=O
0, 2 ± 3, 51 ± 3, 54 ± 3

C[C@]1(N)CC=C[C@H]1O < C=CCC(C)(N)C=O < C[C@H]1C[C@@](C)(C=O)N1 < C=CCO/C=C(/C)N < C=CC[C@]1(C)N[C@H]1O
0, 40 ± 2, 61 ± 2, 108 ± 2, 115 ± 2